Computed reactions, easiest found (gas phase, electronic energies; products apart; ±0.6 kcal/mol)

Reactant: C[C@]1(N)N=C[Si@]1(C)N
Product: C/C(N)=N\C=[Si](/C)N
Reaction energy: +13.3 kcal/mol
Barrier: 32.3 kcal/mol

Reactant: C[C@]1(N)N=C[Si@]1(C)N
Product: C#N.C/C(N)=[Si](/C)N
Reaction energy: +35.6 kcal/mol
Barrier: 54.2 kcal/mol

Reactant: C[C@]1(N)N=C[Si@]1(C)N
Product: CC(=N)[Si](C)(N)C=N
Reaction energy: -2.6 kcal/mol
Barrier: 59.5 kcal/mol

Reactant: C[C@]1(N)N=C[Si@]1(C)N
Product: C=C1N=C[Si]1(C)N.N
Reaction energy: +17.1 kcal/mol
Barrier: 73.0 kcal/mol

Reactant: C[C@]1(N)N=C[Si@]1(C)N
Product: CC(N)/N=C\[Si](C)=N
Reaction energy: +29.8 kcal/mol
Barrier: 74.4 kcal/mol